[R]C(C=C)OC(C)=N (loss of methane): computed barriers for 8 substituents R (electronic energies, gas phase; products apart; closed-shell steps only; lowest routes found; from a machine-learned potential, ±0.8 kcal/mol)

R = 2-furyl: C=CC(OC(C)=N)c1ccco1 → C.C=CC(OC#N)c1ccco1

| R | barrier (kcal/mol) | reaction energy (kcal/mol) |
|---|---|---|
| isopropyl | 106.0 | 23.0 |
| phenyl | 107.1 | 25.1 |
| cyclobutyl | 107.5 | 23.4 |
| cyanomethyl | 107.7 | 27.9 |
| fluoromethyl | 107.8 | 26.6 |
| methoxycarbonyl | 107.8 | 28.9 |
| 2-furyl | 108.1 | 25.0 |
| phenoxy | 108.3 | 25.9 |